Computed reactions, easiest found (gas phase, no zero-point energy; relative to the pair in contact; products in contact; ±0.6 kcal/mol)

reaction, barrier, reaction energy (kcal/mol)
COCCOCOC.[Cl-] -> CCl.COCCOC[O-] | 39 | 32
COCCOCOC.[Cl-] -> COCCCl.COC[O-] | 41 | 33
COCCOCOC.[Cl-] -> CCl.COCOCC[O-] | 45 | 37
COCCOCOC.[Cl-] -> COCOCCCl.C[O-] | 51 | 43
COCCOCOC.[Cl-] -> C=COC.COC[O-].Cl | 56 | 40